Lowest calculated barriers found (electronic energies, gas phase; reactants and products apart; closed-shell steps only)

product, barrier, reaction energy (kcal/mol)

Start: BC.O/C=C\CCl
CBC(CO)CCl	-4.1 ± 0.5	-30.3 ± 0.5
CBC(O)CCCl	-0.4 ± 0.5	-28.4 ± 0.5
CB/C(=C/O)CCl.[H][H]	16.6 ± 0.5	-7.2 ± 0.5
B[C@@H](CCl)[C@H](C)O	17.3 ± 0.5	-19.4 ± 0.5
C[C@@H]1[OH+][BH2-][C@H]1CCl	19.1 ± 0.5	-25.4 ± 0.5
B/C(=C/O)CCl.C	24.2 ± 0.5	-14.8 ± 0.5
CBCC=O.CCl	64.9 ± 0.5	-19.5 ± 0.5

* * *

Start: FC(F)/C=C/CCl
C=CC(Cl)C(F)F	56.9 ± 2.1	+0.9 ± 0.5
FC(F)[C@@H]1C[C@H]1Cl	65.9 ± 2.1	+5.9 ± 0.5
C=CC=C(F)F.Cl	69.2 ± 0.5	+18.2 ± 0.5
C=C=CC(F)F.Cl	76.8 ± 0.6	+28.4 ± 0.5
F[C@@H]1C(CCl)[C@H]1F	76.9 ± 0.5	+19.6 ± 0.5
F.F/C=C/C=C\Cl	80.6 ± 0.5	+16.0 ± 0.5
F.F/C=C/C=C/Cl	80.7 ± 0.5	+16.7 ± 0.5
F.FC=C=CCCl	80.9 ± 0.5	+35.7 ± 0.5
F.F/C=C\C=C\Cl	82.8 ± 0.5	+16.2 ± 0.5

* * *

Start: C/C(=C\CS)CO
C=CC(=C)CO.S	54.0 ± 0.5	+19.6 ± 0.5
C[C@@H](CO)[C@H]1CS1	58.1 ± 0.5	-3.0 ± 0.5
C=C/C(C)=C\O.S	67.6 ± 0.7	+13.8 ± 0.5

* * *

Start: CC1(C)C(=O)C1(F)N=S
CC1(C)C(=O)[N+]([S-])=C1F	3.7 ± 2.1	-32.9 ± 2.1
CC1(C)C(=O)SN=C1F	6.1 ± 2.1	-74.9 ± 2.1
C=C(C)C(=O)/C(F)=N/S	18.4 ± 2.1	-45.2 ± 2.1